Calculated reactions, lowest barriers found (gas phase, electronic energies; products apart; from a machine-learned potential)

reaction, reaction energy, barrier (kJ/mol)
CC#C/C(O)=C/C(=O)CC1CC1 -> CC#CC(=O)/C=C(\O)CC1CC1 | -2 ± 2 | 17 ± 2
CC#C/C(O)=C/C(=O)CC1CC1 -> CC#C/C(O)=C/C(=O)/C=C/CC | -39 ± 2 | 376 ± 2
C=CCC(=O)/C=C(\O)P(C)C -> C=CC/C(O)=C/C(=O)P(C)C | 4 ± 3 | 20 ± 3
C=CCC(=O)/C=C(\O)P(C)C -> C=C/C=C(O)/C=C(\O)P(C)C | 42 ± 3 | 286 ± 3
CC(=O)/C=C(\O)C1CC1 -> C/C(O)=C/C(=O)C1CC1 | -14 ± 2 | 9 ± 2
CC(=O)/C=C(\O)C1CC1 -> C.O=C=CC(=O)C1CC1 | 88 ± 2 | 254 ± 2
CC(=O)/C=C(\O)C1CC1 -> C=CC/C(O)=C/C(C)=O | -21 ± 2 | 262 ± 8
CC(=O)/C=C(\O)C1CC1 -> C=C/C=C(/O)CC(C)=O | 15 ± 2 | 289 ± 9
CC(=O)/C=C(\O)C1CC1 -> C=C(O)CC(=O)C1CC1 | 46 ± 2 | 322 ± 2
CC(=O)/C=C(\O)C1CC1 -> CC(O)=C=C(O)C1CC1 | 159 ± 2 | 325 ± 2
CC(=O)/C=C(\O)C1CC1 -> C=C(O)/C=C(\O)C1CC1 | 81 ± 2 | 328 ± 2
CC(=O)/C=C(\O)C1CC1 -> CC1=CC(O)=CCCO1 | 22 ± 2 | 328 ± 2
C#CC/C(O)=C/C(=O)CCC=C -> C#CCC(=O)/C=C(\O)CCC=C | -1 ± 2 | 22 ± 2
C#CC/C(O)=C/C(=O)CCC=C -> C=C=C.C=CCCC(=O)C=C=O | 105 ± 2 | 239 ± 2
C#CC/C(O)=C/C(=O)CCC=C -> C#CC.C=CCCC(=O)C=C=O | 99 ± 2 | 419 ± 2